Substituent effects on [R]CS(=O)(=O)O (loss of water), calculated (electronic energies, gas phase; products apart; closed-shell steps only; lowest routes found; ±2 kJ/mol)

R = 2-thienyl: O=S(=O)(O)Cc1cccs1 → O.O=S([O-])/C=C1\C=CC=[S+]1

barrier, reaction energy (kJ/mol)
mercapto: 289, +185
fluoromethyl: 287, +181
hydroxy: 320, +192
isopropyl: 293, +177
cyclopropyl: 292, +175
difluoromethyl: 282, +177
amino: 310, +163
2-hydroxyethyl: 299, +174
dimethylphosphino: 281, +172
chloromethyl: 286, +175
cyanomethyl: 295, +187
oxiranyl: 297, +187
isopropenyl: 286, +163
cyclobutyl: 293, +178
trimethylsilyl: 269, +155
ethyl: 295, +175
methoxymethyl: 304, +194
propargyl: 300, +181
2-thienyl: 292, +168
hydroxymethyl: 295, +181
aminomethyl: 301, +178